Dissociation, calculated (gas phase, electronic energies; products in contact; closed-shell steps only; machine-learned potential)

(barrier, reaction energy; eV)
CC(N)(Br)C1(C)CC1>>CC(=[NH2+])C1(C)CC1.[Br-]  0.59 ± 0.03  +0.22 ± 0.03
C=COC(C)(N)ON=S>>C=COC(C)=[NH2+].O=N[S-]  0.65 ± 0.03  +0.56 ± 0.03
CN[C@@H](Br)C[C@@H](C)N>>C/[NH+]=C/CC(C)N.[Br-]  0.74 ± 0.02  +0.26 ± 0.03
C#CC(N)O/C(Cl)=C\N>>C#CC=[NH2+].N/C=C(\[O-])Cl  1.23 ± 0.09  +0.98 ± 0.09
C/C(=C/O)P(N)Br>>C/C(=C/O)P=[NH2+].[Br-]  1.79 ± 0.02  +1.61 ± 0.02
CCP(C)C(=C=S)NSO>>CCP(C)C(=N)C#[S+].O[S-]  2.03 ± 0.09  +1.69 ± 0.09
CC[C@@]1(SN)CC[C@@H](O)S1>>CCC1=[S+]C(O)CC1.N[S-]  2.45 ± 0.09  +2.27 ± 0.09